Calculated reaction energies (gas phase, no zero-point energy; reactants and products apart; ±3 kJ/mol)

Reactant: N#COC1(OC=O)CC1
Product: O=C1CC1.O=C=NC=O
Reaction energy: 9 kJ/mol

Reactant: N#COC1(OC=O)CC1
Product: C=C(CN=C=O)OC=O
Reaction energy: -135 kJ/mol

Reactant: N#COC1(OC=O)CC1
Product: N=C=O.O=COC1=CC1
Reaction energy: 88 kJ/mol

Reactant: N#COC1(OC=O)CC1
Product: N#COC=O.O=C1CC1
Reaction energy: 110 kJ/mol

Reactant: N#COC1(OC=O)CC1
Product: N#COC1=CC1.O=CO
Reaction energy: 189 kJ/mol

Reactant: N#COC1(OC=O)CC1
Product: N#CO.O=COC1=CC1
Reaction energy: 191 kJ/mol

---

Reactant: C=N/C=N/CN.CN1NC1C=O
Product: CN1N[C@H]1[C@H](O)CN=C=NCN
Reaction energy: -108 kJ/mol

---

Reactant: C#N.Fc1ccccn1
Product: FC1=N[C@H]2C=C[C@@H]1N=C2
Reaction energy: 75 kJ/mol

Reactant: C#N.Fc1ccccn1
Product: F[C@]12C=C[C@H](C=N1)N=C2
Reaction energy: 81 kJ/mol

Reactant: C#N.Fc1ccccn1
Product: N=Cc1cccc(F)n1
Reaction energy: -55 kJ/mol

Reactant: C#N.Fc1ccccn1
Product: [CH]Nc1ccc(F)nc1
Reaction energy: 142 kJ/mol